Computed reactions and their energies (gas phase, no zero-point energy; products apart; machine-learned potential, ±0.6 kcal/mol)

# CSC#CC(N)N(C)C

| product | reaction energy (kcal/mol) | kind |
|---|---|---|
| C#CSC.CN(C)C=N | 10.9 |  |
| CNC.CSC#CC=N | 17.0 | loss of dimethylamine |
| CS/C=C1/NC1N(C)C | 5.9 |  |